Lowest calculated barriers found (gas phase, no zero-point energy; reactants and products apart; machine-learned potential)

# NC/C(SN)=C(\F)CCl

| product | reaction energy (kJ/mol) | barrier (kJ/mol) |
|---|---|---|
| N.NCC(=S)/C(F)=C\Cl | 54 ± 3 | 192 ± 3 |
| N.NCC(=S)/C(F)=C/Cl | 31 ± 3 | 202 ± 3 |
| NCC(=S)C(N)(F)CCl | -60 ± 3 | 243 ± 3 |
| F.NCC(=C=CCl)SN | 103 ± 3 | 301 ± 3 |
| NS[C@]1([C@@H](F)CCl)CN1 | 40 ± 3 | 308 ± 3 |
| FC(=C=S)CCl.NCN | 117 ± 3 | 320 ± 3 |


# C=C=C1ON[C@H](S)[C@H]1[SiH3]

| product | reaction energy (kJ/mol) | barrier (kJ/mol) |
|---|---|---|
| C=C1N[C@H](S)[C@@H]([SiH3])C1=O | -293 ± 3 | 132 ± 9 |
| C=C=C1O[NH2+][C@H]([S-])[C@H]1[SiH3] | 88 ± 3 | 137 ± 3 |
| C=C[C@]12ON[C@H](S1)[C@H]2[SiH3] | -29 ± 3 | 154 ± 3 |
| C=C=C1ONC=C1[SiH3].S | 55 ± 3 | 214 ± 3 |


# C/C=N/C(N)F.CC(O)C#N

| product | reaction energy (kJ/mol) | barrier (kJ/mol) |
|---|---|---|
| C[C@H](O)/C=N/[C@H](C)/N=C(/N)F | -65 ± 3 | 157 ± 3 |